Substituent effects on [R]C1=CC(=O)OC1=O with formonitrile oxide, calculated (electronic energies, gas phase; relative to separate molecules; lowest routes found; ±0.9 kcal/mol)

R = oxiranyl: C#[N+][O-].O=C1C=C(C2CO2)C(=O)O1 → O=C1/C=C(/C2CO2)C(=O)O/C=N\O1

R,barrier / kcal/mol,reaction energy / kcal/mol
H,40,-11
oxiranyl,40,-10
phenyl,40,-10
methoxymethyl,40,-10
carboxymethyl,42,-12
propargyl,42,-9